Lowest calculated barriers found (gas phase, no zero-point energy; products apart; from a machine-learned potential)

Start: C#CCC1C=C(C2CCC2)C1

| product | barrier (eV) | reaction energy (eV) | kind |
|---|---|---|---|
| C#CC/C=C/C(=C)C1CCC1 | 1.56 ± 0.02 | -0.38 ± 0.02 | ring opening |
| C=C=CC1(C2CCC2)C=CC1 | 1.69 ± 0.02 | 0.05 ± 0.02 | [3,3] sigmatropic shift |
| C1=CC(C2CCC2)=C1.C=C=C | 3.33 ± 0.02 | 2.59 ± 0.02 |  |


Start: N#CCC1C=C(c2cccs2)C1

| product | barrier (eV) | reaction energy (eV) | kind |
|---|---|---|---|
| C=C(/C=C/CC#N)c1cccs1 | 1.55 ± 0.04 | -0.19 ± 0.04 | ring opening |
| C=C(/C=C\CC#N)c1cccs1 | 1.73 ± 0.04 | -0.15 ± 0.04 | ring opening |
| N#CC[C@@H]1CC2=C3C=C[C@@H](S3)[C@@H]21 | 4.00 ± 0.04 | 3.31 ± 0.04 | ring closure (ring of 5) |


Start: CC(C)(C)C1C=C(CCO)C1

| product | barrier (eV) | reaction energy (eV) | kind |
|---|---|---|---|
| C=C1CC(C(C)(C)C)C1.C=O | 1.95 ± 0.02 | 0.86 ± 0.02 | loss of formaldehyde |
| C=C(C)C.OCCC1C=CC1 | 2.80 ± 0.02 | 1.23 ± 0.02 |  |
| CC(C)(C)[C@]12C[C@@]1(CCO)C2 | 3.64 ± 0.02 | 0.68 ± 0.02 |  |
| C.C=C(C)C1C=C(CCO)C1 | 4.11 ± 0.09 | 0.91 ± 0.02 | loss of methane |


Start: C=C(C)C1C=C(Br)C1

| product | barrier (eV) | reaction energy (eV) | kind |
|---|---|---|---|
| C=C(C)/C=C/C(=C)Br | 1.26 ± 0.02 | -0.58 ± 0.02 | ring opening |
| BrC1C=CC1.C#CC | 3.30 ± 0.02 | 1.66 ± 0.02 |  |